Computed reactant, transition state and product (electronic energies, gas phase; ±0.3 kcal/mol)

CC(=O)OC(C)OO → C=COO.CC(=O)O (loss of acetic acid)

16
reactant, positions in Å
C 0.60 -1.46 -1.37
C -0.23 -0.24 -1.08
O -0.01 0.65 -2.13
O -0.98 1.71 -1.99
O 0.22 0.42 0.11
C -0.28 -0.05 1.27
C 0.16 0.78 2.43
O -0.99 -1.02 1.34
H 1.65 -1.19 -1.47
H 0.49 -2.17 -0.55
H 0.26 -1.93 -2.29
H -1.29 -0.46 -0.97
H -0.47 2.34 -1.46
H -0.04 0.26 3.36
H -0.40 1.72 2.42
H 1.22 1.02 2.35

16
transition state, 42.3 kcal/mol above the reactant
C 0.15 -1.64 -1.44
C -0.35 -0.36 -1.76
O 0.46 0.54 -2.20
O -0.17 1.85 -2.09
O -0.47 0.81 0.25
C -0.00 0.17 1.24
C 0.16 0.88 2.55
O 0.34 -1.04 1.19
H 1.16 -1.83 -1.78
H 0.22 -1.45 -0.23
H -0.56 -2.44 -1.59
H -1.39 -0.09 -1.68
H -0.27 1.85 -1.10
H -0.26 0.27 3.35
H -0.33 1.86 2.53
H 1.22 1.01 2.75

16
product, 12.8 kcal/mol relative to the reactant
C 0.04 -1.96 -1.78
C -0.51 -0.80 -2.13
O 0.27 0.30 -2.32
O -0.58 1.47 -2.22
O -0.29 1.48 0.53
C 0.10 0.69 1.37
C 0.45 1.07 2.77
O 0.28 -0.61 1.13
H 1.10 -2.06 -1.63
H 0.05 -0.80 0.21
H -0.59 -2.84 -1.72
H -1.56 -0.64 -2.31
H -0.51 1.63 -1.26
H 0.01 0.36 3.47
H 0.12 2.08 2.98
H 1.53 1.01 2.89

Changing bonds at start, saddle and product (Å; atoms numbered as listed): C1–H10 1.09, 1.22, 2.30; C2–O5 1.44, 2.32, 3.51; O8–H10 2.66, 1.48, 0.97